Isomers, calculated energies in eV (gas phase, no zero-point energy; best shapes found; from a machine-learned potential, ±0.02 eV)

| isomer | energy |
|---|---|
| NCC1CCOC1=O | 0.00 |
| C=CC(CN)C(=O)O | 0.40 |
| NCC(C=O)CC=O | 0.95 |
| NCC1=C(O)OCC1 | 0.96 |
| O[C@@]12NC[C@@H]1CCO2 | 1.19 |
| O[C@@]12NC[C@H]1CCO2 | 2.54 |

| isomer | energy |
|---|---|
| CCC1C=C(C)CC(=O)C1 | 0.00 |
| CCC1C=C(C)C=C(O)C1 | 0.35 |
| CCC1C=C(C)CC(O)=C1 | 0.36 |
| C=C(C)CC(C=C=O)CC | 1.18 |